Calculated relative energies of isomers, kJ/mol (electronic energies, gas phase; best shapes found; machine-learned potential, ±3 kJ/mol)

O=CCC(F)Cc1ccco1  0
O[C@H]1C[C@@H](F)C=C2OC=C[C@H]21  22
O=CCC(F)/C=C1/C=CCO1  59
O=C[C@H]1[C@@H](F)C[C@@]12C=CCO2  101
O=CCC(F)C=C=C/C=C\O  157
O=C1C[C@H](F)C[C@@H]2C=C[C@@H]1O2  213

O=C[C@@H](Cl)[C@](F)(S)OCS  0
F[C@]1(OCS)SOC[C@H]1Cl  44
F/C(OCS)=C(\Cl)COS  126